Addition: 25 computed examples (gas phase, no zero-point energy; relative to separate molecules; closed-shell steps only; from a machine-learned potential)

reaction energy, barrier in kJ/mol
O=C=CS.P | O=C(P)CS | -111 ± 2 | 203 ± 2
C=C=O.CN | C=C(O)NC | -76 ± 1 | 83 ± 2
C=P.N#Cc1ccc(C=C=O)cc1 | C=PO/C=C\c1ccc(C#N)cc1 | -122 ± 4 | 152 ± 4
C1=CCC=C1.CN(C)/C=C/CO | CN(C)CC(CO)C1C=CC=C1 | -85 ± 4 | 177 ± 4
CSC=C=O.Nc1ccccc1 | CS[C@H](C=O)[C@@H]1C=CC=CC1=N | +24 ± 4 | 234 ± 9
C=CO.NCC=C=O | NCC#COCCO | +75 ± 2 | 227 ± 2
C1=CCC=C1.CN(C)/C=C\C#N | CN(C)/C=C\C(=N)C1C=CC=C1 | -5 ± 4 | 151 ± 4
CN(C)/C=C\C#N.NO | CN(C)C(CC#N)NO | -59 ± 3 | 206 ± 3
C=CN(C)C.CNC | CNCC(C)N(C)C | -77 ± 2 | 316 ± 2
C=CC(=C)C.COC(=O)C=C=O | C=C=C(C)CO/C=C/C(=O)OC | +35 ± 2 | 230 ± 2
CN(C)/C=C/C(F)F.CN(C)C | CN(C)CC(CC(F)F)N(C)C | -75 ± 4 | 330 ± 4
C=CC=C=O.O | CC(O)C=C=O | -51 ± 1 | 230 ± 1
C1=CCC=C1.CN(C)/C=C/N | CN(C)C(C=N)C1CC=CC1 | -79 ± 3 | 124 ± 3
C1=CC2=C(CC2)O1.FC1C=CNO1 | F[C@H]1ON=C[C@@H]1[C@H]1COC2=C1CC2 | -107 ± 4 | 123 ± 4
C=CN(C)C.c1c[nH]cn1 | C=C(C1N=CCN1)N(C)C | +19 ± 3 | 280 ± 3
O=C=CO.P | O=CC(O)P | -160 ± 2 | 113 ± 2
CN(C)/C=C/C(N)=O.[SiH4] | CN(C)C/C=C(/N)O[SiH3] | -81 ± 3 | 123 ± 3
CBC.COC=C=O | COC[C]OB(C)C | -62 ± 2 | 74 ± 2
CN(C)/C=C/[N+](=O)[O-].CS | CSON(O)/C=C/N(C)C | +67 ± 3 | 140 ± 9
C=C(C)/C=C/N(C)C.N | C=C(C)CC(N)N(C)C | -30 ± 3 | 241 ± 3
CN(C)/C=C/CC(=O)O.Cl | CN(C)/C=C/CC(O)(O)Cl | +9 ± 3 | 93 ± 3
CN(C)/C=C/N.NN | CN(C)C([CH-][NH3+])NN | +162 ± 2 | 212 ± 2
C=P.CSC=C=O | C=PC(C=O)SC | -111 ± 2 | 109 ± 2
COC(=O)C=C=O.c1ccoc1 | COC(=O)C#COC1C=COC1 | +157 ± 2 | 222 ± 2
C=C=O.C=[N+](C)[O-] | C=C([O-])C[N+](C)=O | +53 ± 9 | 76 ± 2